Calculated relative energies of isomers, kJ/mol (gas phase, no zero-point energy; best shapes found; from a machine-learned potential, ±2 kJ/mol)

O=C1CCC(O)(C(F)(F)F)O1 < O=C(O)CCC(=O)C(F)(F)F < O=C(O)C/C=C(\O)C(F)(F)F < OC1(O)CC=C(C(F)(F)F)O1 < OC1=CCC(O)(C(F)(F)F)O1 < O=C(CC=C(O)O)C(F)(F)F
0, 22, 55, 91, 101, 132

---

C[C@H]1[C@@H](C)OC(=N)[C@@H]1O < C[C@H](C(O)=C=N)[C@@H](C)O < C[C@H](C([O-])=C=[NH2+])[C@@H](C)O < C[C@H]1O[C@](O)([C]N)[C@H]1C
0, 152, 177, 224

---

CO[C@@]1(C)COC[C@H](C)O1 < COC(C)(C=O)OC(C)C < C/C=C/OCC(C)(O)OC < C=CCOCC(C)(O)OC < C=C(COCC(C)O)OC
0, 19, 46, 69, 70

---

CC1=CCC(=O)S1 < CC1=C(S)CC1=O < C[C@@]12S[C@@H]1CC2=O < CC1CC(=O)C1=S < CC1(S)C=CC1=O < C=C1C(=O)CC1S < C=CSC(C)=C=O < C[C@@]12S[C@@H]1C=C2O
0, 106, 121, 131, 139, 143, 150, 227

---

O/N=C\N=C\OO < O=N[C@@H]1N[C@H]1OO ≈ O/N=C1/NC1OO
0, 149, 149

---

N#CC(=O)CCC(=O)CF < N#CC1=CCC(O)(CF)O1 < N#CC1(O)CC=C(CF)O1 < N#CC(=O)C/C=C(\O)CF
0, 8, 28, 43

---

NC(=O)CCC(=O)C(F)F < N=C(O)CCC(=O)C(F)F < NC1=CCC(O)(C(F)F)O1 < NC1(O)CC=C(C(F)F)O1 < N/C(O)=C/CC(=O)C(F)F < NC1(O)CCC(=C(F)F)O1
0, 55, 72, 78, 104, 107

---

CC#CC(C)/C=C/N < C/C=C1\[C@@H](C)[C@@H]1C=N < CC1=CC1(C)/C=C/N
0, 8, 75

---

O=CCCC(=O)c1ccco1 < O=C1CC/C(=C2/CC=CO2)O1 < O=C(C/C=C\O)c1ccco1 < OC1(c2ccco2)CC=CO1 < C=C=CC(=O)C(=O)CCC=O < O=CC=C=CC(=O)CCC=O
0, 7, 25, 40, 134, 137

---

C[C@@H]1C(=O)CC[C@]1(O)P(C)C < CCC(=O)CCC(=O)P(C)C < CCC1(O)CC=C(P(C)C)O1 < C/C=C(\O)CCC(=O)P(C)C < CC/C(O)=C\CC(=O)P(C)C
0, 6, 34, 60, 66